Calculated start, saddle point and product (gas phase, no zero-point energy; ±2 kJ/mol)

C=C(F)/C(C)=N\O → C/C(F)=C(/C)N=O ([1,5] hydrogen shift)

Start (Å)
C -0.009 -1.913 -0.366
C 0.550 -0.710 -0.286
F 1.822 -0.544 -0.693
C -0.063 0.554 0.170
C 0.146 1.770 -0.677
N -0.744 0.700 1.249
O -0.910 -0.396 2.071
H -1.042 -2.042 -0.083
H 0.548 -2.753 -0.750
H -0.401 2.602 -0.243
H -0.207 1.593 -1.693
H 1.204 2.021 -0.731
H -0.367 -1.124 1.731

Saddle point (Å), 121 kJ/mol above the start
C 0.001 -1.901 0.086
C 0.391 -0.659 -0.433
F 1.542 -0.590 -1.110
C -0.137 0.569 0.003
C 0.186 1.873 -0.651
N -0.634 0.619 1.247
O -0.964 -0.449 1.870
H -1.041 -2.168 -0.067
H 0.703 -2.713 -0.049
H -0.321 2.670 -0.113
H -0.143 1.877 -1.689
H 1.257 2.070 -0.640
H -0.310 -1.439 1.245

Product (Å), +40 kJ/mol from the start
C 0.095 -1.948 0.244
C 0.274 -0.599 -0.338
F 1.019 -0.620 -1.457
C -0.115 0.618 0.081
C 0.287 1.884 -0.611
N -0.826 0.807 1.303
O -1.502 -0.135 1.690
H -0.741 -2.458 -0.232
H 1.001 -2.525 0.065
H -0.090 2.731 -0.044
H -0.127 1.924 -1.616
H 1.369 1.970 -0.694
H -0.118 -1.889 1.306

Bond lengths, start to saddle to product (Å; atoms in order): O7–H13 0.97, 1.34, 2.27; C1–H13 2.27, 1.28, 1.08


CS/C(=C\N)C(N)O → CS/C(C=O)=C\N.N (loss of ammonia)

Start (Å)
C -0.698 0.370 -2.192
S 0.316 1.374 -1.076
C 0.211 0.432 0.410
C -0.888 0.498 1.181
N -2.033 1.200 0.868
C 1.404 -0.420 0.754
N 1.668 -1.518 -0.163
O 1.208 -0.955 2.045
H -0.206 -0.572 -2.421
H -1.671 0.182 -1.745
H -0.826 0.941 -3.110
H -0.922 -0.080 2.094
H -2.590 1.485 1.654
H -1.895 1.931 0.184
H 2.301 0.209 0.735
H 2.077 -1.165 -1.018
H 0.798 -1.979 -0.402
H 1.821 -1.693 2.106

Saddle point (Å), 162 kJ/mol above the start
C -0.862 0.286 -2.126
S 0.207 1.369 -1.138
C 0.213 0.516 0.404
C -0.848 0.551 1.229
N -2.046 1.163 0.953
C 1.460 -0.200 0.839
N 1.681 -1.490 -0.027
O 1.412 -0.835 2.030
H -0.374 -0.662 -2.342
H -1.801 0.110 -1.609
H -1.055 0.801 -3.065
H -0.766 0.015 2.166
H -2.597 1.421 1.751
H -2.000 1.874 0.239
H 2.343 0.433 0.660
H 2.587 -1.565 -0.473
H 0.935 -1.698 -0.680
H 1.584 -1.855 1.095

Product (Å), -2 kJ/mol from the start
C -0.505 0.563 -1.953
S 0.074 1.831 -0.794
C 0.086 0.902 0.696
C -0.946 0.963 1.577
N -2.077 1.671 1.405
C 1.238 0.063 1.006
N 1.452 -2.449 -0.870
O 1.315 -0.707 1.947
H 0.150 -0.305 -1.910
H -1.525 0.269 -1.715
H -0.477 1.005 -2.946
H -0.869 0.386 2.491
H -2.718 1.792 2.162
H -2.130 2.296 0.618
H 2.073 0.169 0.293
H 2.444 -2.428 -1.071
H 1.122 -3.355 -1.175
H 1.368 -2.429 0.139

Bond lengths, start to saddle to product (Å; atoms in order): C6–N7 1.45, 1.57, 3.14; O8–H18 0.96, 1.39, 2.50; N7–H18 2.28, 1.18, 1.01


O=N[C@H]1O[C@H]2S[C@@H]12 → C1=NO[S+]2[CH-]C2O1 ([2,3] sigmatropic shift)

Start (Å)
O -2.180 0.572 -1.104
N -1.039 0.685 -1.465
C -0.060 0.778 -0.364
O -0.549 0.696 0.978
C 0.261 -0.449 1.203
S -0.270 -1.883 0.250
C 0.791 -0.483 -0.178
H 0.518 1.687 -0.533
H 0.736 -0.561 2.163
H 1.794 -0.638 -0.536

Saddle point (Å), 97 kJ/mol above the start
O -1.860 -0.153 -0.863
N -1.014 0.705 -1.323
C -0.165 1.141 -0.415
O -0.370 0.904 0.967
C 0.225 -0.303 1.132
S -0.457 -1.711 0.042
C 0.875 -0.727 -0.085
H 0.492 1.963 -0.655
H 0.433 -0.593 2.151
H 1.845 -0.822 -0.536

Product (Å), +61 kJ/mol from the start
O -1.608 -0.426 -0.835
N -0.979 0.738 -1.289
C -0.295 1.346 -0.404
O -0.125 0.976 0.902
C 0.280 -0.347 1.077
S -0.524 -1.612 -0.029
C 1.030 -1.088 0.113
H 0.135 2.301 -0.666
H 0.263 -0.580 2.132
H 1.825 -0.906 -0.587

Bond lengths, start to saddle to product (Å; atoms in order): C3–C7 1.53, 2.16, 2.82; O1–S6 3.39, 2.28, 1.80